Computed reactions, easiest found (gas phase, electronic energies; reactants and products apart; closed-shell steps only; from a machine-learned potential)

# C=C1SC(=C)C(O)S1
- C=C(C=O)SC(C)=S: Ea = 183 ± 2 kJ/mol, ΔE 7 ± 2 kJ/mol
- C=C(S)SC(=C)C=O: Ea = 194 ± 2 kJ/mol, ΔE 51 ± 2 kJ/mol
- O/C=C1/CCC(=S)S1: Ea = 223 ± 9 kJ/mol, ΔE -46 ± 2 kJ/mol
- O/C=C1\CCC(=S)S1: Ea = 235 ± 2 kJ/mol, ΔE -40 ± 2 kJ/mol

---

# O=NC1OC(=S)C(=O)S1
- O=C=S.O=NC=S.[C-]#[O+]: Ea = 179 ± 9 kJ/mol, ΔE 8 ± 9 kJ/mol
- O=C1SC1=S.O=CN=O: Ea = 248 ± 3 kJ/mol, ΔE 164 ± 9 kJ/mol

---

# C=CC(=S)C1(F)COCB1C
- CB1COCC1(F)C1=CCS1: Ea = 128 ± 3 kJ/mol, ΔE 16 ± 3 kJ/mol
- C=CC(=S)C(=C)F.CBC=O: Ea = 181 ± 3 kJ/mol, ΔE 150 ± 3 kJ/mol
- CB1COC=C1F.CC=C=S: Ea = 241 ± 3 kJ/mol, ΔE 64 ± 3 kJ/mol
- C=CC(=S)C1=[B-](C)C=[O+]C1.F: Ea = 259 ± 3 kJ/mol, ΔE 55 ± 3 kJ/mol

---

# C/C(Cl)=C/CF.NN1C(=O)P1F
- C=C(Cl)[C@@H](CF)[C@@]1(O)N(N)P1F: Ea = 161 ± 4 kJ/mol, ΔE -43 ± 4 kJ/mol

---

# C/C(CO)=N\P
- CC(=N)COP: Ea = 282 ± 2 kJ/mol, ΔE -8 ± 2 kJ/mol

---

# C[C@@H]1CCN[C@]1(C)N(C)N
- CCCC/N=C(/C)N(C)N: Ea = 358 ± 3 kJ/mol, ΔE 29 ± 3 kJ/mol
- C=C(NCCCC)N(C)N: Ea = 444 ± 3 kJ/mol, ΔE 47 ± 3 kJ/mol
- CN=N.C[C@@H]1CCN[C@H]1C: Ea = 448 ± 3 kJ/mol, ΔE 60 ± 3 kJ/mol